Lowest calculated barriers found (gas phase, electronic energies; products apart; machine-learned potential)

**CC(=O)N[C@@H]1CC[C@@H](C#N)C1=O**

| product | barrier (kJ/mol) | reaction energy (kJ/mol) |
|---|---|---|
| C/C(O)=N\[C@@H]1CC[C@@H](C#N)C1=O | 215 ± 4 | 55 ± 4 |
| CC(=O)N1[C@@H]2CC[C@@H](C#N)[C@@]21O | 278 ± 4 | 117 ± 4 |
| C=C=O.N#C[C@@H]1CC[C@@H](N)C1=O | 322 ± 4 | 178 ± 4 |
| C=CC(C#N)/C(O)=C/NC(C)=O | 353 ± 9 | 96 ± 4 |
| CC(=O)/N=C/CCC([C]O)C#N | 367 ± 4 | 329 ± 4 |
| C.N#C[C@@H]1CC[C@@H](N=C=O)C1=O | 371 ± 4 | 78 ± 4 |
| CCC(C#N)C(=O)/C=N/C(C)=O | 439 ± 4 | 106 ± 4 |